Calculated reactions, lowest barriers found (gas phase, no zero-point energy; relative to separate molecules; closed-shell steps only; from a machine-learned potential, ±0.04 eV)

reactant: C=CC(=C)OC.O=C(O)C1CS1
product: C=CC(CO/C(O)=C1/CS1)OC
reaction energy: 1.31 eV
barrier: 3.03 eV